Calculated reactions, lowest barriers found (gas phase, electronic energies; products apart, ions in contact)

Reactions of N/C=C(/S)OCN
1. C=N.NCC(=O)S; Ea = 1.57 ± 0.02 eV, energy change 0.26 ± 0.02 eV
2. NCO[C@H]1S[C@H]1N; Ea = 1.90 ± 0.02 eV, energy change 0.01 ± 0.02 eV
3. NC=C=S.NCO; Ea = 1.91 ± 0.02 eV, energy change 1.19 ± 0.02 eV
4. C=[NH2+].N/C=C(\[O-])S; Ea = 2.01 ± 0.09 eV, energy change 1.72 ± 0.09 eV
5. NCOC(=S)CN; Ea = 2.27 ± 0.02 eV, energy change -0.44 ± 0.02 eV

Reactions of OC(Br)=C=C1CC1
1. Br.O=C=C=C1CC1; Ea = 1.59 ± 0.03 eV, energy change 0.39 ± 0.02 eV
2. O=C(Br)C=C1CC1; Ea = 1.83 ± 0.02 eV, energy change -1.58 ± 0.02 eV
3. CCC#CC(=O)Br; Ea = 1.98 ± 0.02 eV, energy change -1.59 ± 0.02 eV
4. C=C(C#CO)CBr; Ea = 2.19 ± 0.02 eV, energy change -0.59 ± 0.02 eV
5. Br.OC#CC1=CC1; Ea = 2.42 ± 0.02 eV, energy change 1.63 ± 0.02 eV
6. OC1(Br)C#CCC1; Ea = 2.62 ± 0.02 eV, energy change 1.11 ± 0.02 eV

Reactions of CC[C@H](C)N1C[C@@H](C)O1
1. C=NC(C)CC.CC=O; Ea = 1.60 ± 0.09 eV, energy change -1.14 ± 0.03 eV
2. CC[C@@]1(C)NC[C@@H](C)O1; Ea = 2.64 ± 0.03 eV, energy change -2.31 ± 0.03 eV

Reactions of BC(CS)C(F)=C(C)C
1. CC1(C)B[C@H](CS)[C@@H]1F; Ea = 1.68 ± 0.03 eV, energy change 0.03 ± 0.03 eV
2. B[C@H]1CS[C@@]1(F)C(C)C; Ea = 2.39 ± 0.09 eV, energy change -0.22 ± 0.03 eV
3. BC(=C)C(F)=C(C)C.S; Ea = 2.49 ± 0.03 eV, energy change 0.65 ± 0.03 eV